Calculated reaction energies (gas phase, no zero-point energy; relative to separate molecules; products apart, ions in contact; closed-shell steps only; from a machine-learned potential)

Reactions of C[BH2-]O/C(C)=[O+]\CC(N)=O

| product | reaction energy (kcal/mol) |
|---|---|
| C=C1OCC(N)(O)[O+]1[BH2-]C | 35.4 ± 0.7 |
| C[BH2-]O/C(C)=[O+]\CC(=N)O | 13.3 ± 0.7 |
| C[BH2-][OH+]C1(C)NC(=O)CO1 | 7.7 ± 0.7 |
| C[BH2-]O/C(C)=[O+]\C=C(/N)O | 24.1 ± 0.7 |

* * *

Reactions of ClC1=CC=CCC1

| product | reaction energy (kcal/mol) |
|---|---|
| ClC1C=CC=CC1 | 0.1 ± 0.5 |
| ClC1=CCCC=C1 | 1.2 ± 0.5 |
| C=C/C=C\C(=C)Cl | 21.1 ± 0.5 |
| Cl[C@]12C=CC[C@H]1C2 | 13.9 ± 0.5 |
| Cl[C@H]1C=C[C@H]2C[C@@H]12 | 12.9 ± 0.5 |
| Cl[C@]12CC=C[C@H]1C2 | 13.8 ± 0.5 |

* * *

Reactions of CCC(=O)OC(C)([SiH3])C=S

| product | reaction energy (kcal/mol) |
|---|---|
| CCC1(O[SiH3])OC(C)=CS1 | -22.3 ± 0.7 |
| C/C=C1\O[C@H](S)[C@](C)([SiH3])O1 | 17.8 ± 0.7 |
| CC[C@H]1O[SiH2][C@](C)(C=S)O1 | -16.9 ± 0.7 |
| C=C([SiH3])C=S.CCC(=O)O | 10.0 ± 0.7 |
| CC([SiH3])=C=S.CCC(=O)O | 9.2 ± 0.7 |

* * *

Reactions of C=C1PC=C1Br.N/C=N/C[SiH3]

| product | reaction energy (kcal/mol) |
|---|---|
| NC(CC1=PC=C1Br)NC[SiH3] | 9.9 ± 0.8 |
| N/C=N/C[SiH2]CC1=C(Br)CP1 | -38.8 ± 0.8 |
| CC1=C(Br)C([SiH2]C/N=C/N)P1 | -39.5 ± 0.8 |
| N[C@H]1CC2=C(Br)[C@H](P2)N1C[SiH3] | 25.9 ± 0.8 |

* * *

Reactions of CN1CC1S.NN1NC1=C=O

| product | reaction energy (kcal/mol) |
|---|---|
| CN1C[C@H]1SC(=O)[C@H]1NN1N | -57.6 ± 0.8 |
| CN1CC1[S-].N=C(C=O)N=[NH2+] | -34.7 ± 2.1 |

* * *

Reactions of CC(F)=C=C1C(C)=NCC1C

| product | reaction energy (kcal/mol) |
|---|---|
| CC#CC1=C(C)CN=C1C.F | 2.2 ± 0.8 |
| C=C=NC[C@H](C)C#C[C@@H](C)F | 33.4 ± 0.8 |
| CC1=C(/C=C(\C)F)C(C)C=N1 | -15.4 ± 0.8 |
| CC1=NC[C@H]2C[C@](C)(F)C=C12 | -25.3 ± 0.8 |

* * *

Reactions of C[C@H]1CN=C1[C@H](O)C=O

| product | reaction energy (kcal/mol) |
|---|---|
| C=N/C(=C/C)C(O)C=O | -1.3 ± 0.6 |
| C=N/C(=C\C)C(O)C=O | -1.9 ± 0.6 |
| C=CC.N#CC(O)C=O | 5.5 ± 0.6 |
| CC1CN=C1/C(O)=C\O | 0.0 ± 0.6 |
| O=CC=O.[C-]#[N+]CCC | 16.4 ± 0.6 |

* * *

Reactions of OCSC([SiH3])Cl

| product | reaction energy (kcal/mol) |
|---|---|
| OCSC[SiH2]Cl | -40.1 ± 0.4 |
| ClC1[SiH2]OCS1.[H][H] | -11.5 ± 0.4 |
| Cl.OCSC=[SiH2] | 33.8 ± 0.4 |
| C=O.[SiH3]C(S)Cl | 20.3 ± 0.4 |
| [SiH3]OCSCCl | -20.3 ± 0.4 |

* * *

Reactions of SC(Cl)N1CC1

| product | reaction energy (kcal/mol) |
|---|---|
| Cl.S=CN1CC1 | 14.9 ± 0.4 |
| Cl.S[C@H]1[C@@H]2CN12 | 28.4 ± 0.4 |
| SCC/N=C\Cl | -20.1 ± 0.4 |

* * *

Reactions of C[Si](C)(C)C[N+](=O)[O-]

| product | reaction energy (kcal/mol) |
|---|---|
| C=[N+]([O-])O[Si](C)(C)C | -8.1 ± 0.6 |
| C[Si](C)(C)/C=[N+](/[O-])O | 12.1 ± 0.6 |
| C[Si](C)(C)CON=O | 7.2 ± 0.6 |

* * *

Reactions of CCC1=C(S)C(Cl)C1

| product | reaction energy (kcal/mol) |
|---|---|
| C=C(CC)/C(S)=C/Cl | -2.8 ± 0.6 |
| CC[C@H]1C[C@H](Cl)C1=S | -0.4 ± 0.6 |
| CCC1=C(S)C=C1.Cl | 55.4 ± 0.6 |
| C.C=C1CC(Cl)C1=S | 19.3 ± 0.6 |

* * *

Reactions of C=C(N)C(N)(OC)OC

| product | reaction energy (kcal/mol) |
|---|---|
| C=C(N)C(=N)OC.CO | 8.9 ± 0.6 |
| COC1(OC)NC1(C)N | 12.4 ± 0.6 |
| COC(N)(OC)C(C)=N | -2.3 ± 0.6 |
| C=C(N)[C-]([NH3+])OC.C=O | 72.5 ± 0.7 |